Easiest reactions found, calculated (gas phase, no zero-point energy; reactants and products apart)

# C=C/C=C/CC#N.[SiH4]

| product | barrier (kcal/mol) | reaction energy (kcal/mol) |
|---|---|---|
| C/C=C\C([SiH3])CC#N | 33.9 ± 0.6 | -26.2 ± 0.6 |
| N#CCC/C=C\C[SiH3] | 34.5 ± 0.6 | -28.1 ± 0.6 |
| N#CCC/C=C/C[SiH3] | 52.8 ± 0.6 | -28.5 ± 0.6 |
| C=C/C=C/C/C=N/[SiH3] | 54.4 ± 0.6 | -19.3 ± 0.6 |
| C=CC([SiH3])CCC#N | 54.7 ± 0.6 | -26.4 ± 0.6 |
| CC([SiH3])/C=C/CC#N | 59.5 ± 0.6 | -27.0 ± 0.6 |

# C=C/C=C/N.[SiH4]

| product | barrier (kcal/mol) | reaction energy (kcal/mol) |
|---|---|---|
| C/C=C\C(N)[SiH3] | 31.8 ± 0.4 | -19.6 ± 0.4 |
| NC/C=C\C[SiH3] | 31.8 ± 0.4 | -21.3 ± 0.4 |
| C/C=C/C(N)[SiH3] | 47.7 ± 0.5 | -20.6 ± 0.4 |
| C=CC([SiH3])CN | 53.5 ± 0.5 | -20.1 ± 0.4 |
| NC/C=C/C[SiH3] | 54.4 ± 0.4 | -22.2 ± 0.4 |
| C=CCC(N)[SiH3] | 59.9 ± 0.4 | -18.2 ± 0.4 |

# C=C/C=C/[Si](C)(C)C.[SiH4]

| product | barrier (kcal/mol) | reaction energy (kcal/mol) |
|---|---|---|
| C=CCC([SiH3])[Si](C)(C)C | 50.0 ± 0.6 | -25.8 ± 0.6 |
| C[Si](C)(C)C/C=C/C[SiH3] | 53.5 ± 0.6 | -28.4 ± 0.6 |
| C=CC=C.C[Si](C)(C)[SiH3] | 75.7 ± 0.7 | 2.6 ± 0.6 |

# C=CC=C.[SiH4]

| product | barrier (kcal/mol) | reaction energy (kcal/mol) |
|---|---|---|
| C/C=C\C[SiH3] | 32.5 ± 0.3 | -29.3 ± 0.3 |
| C=CCC[SiH3] | 50.8 ± 0.4 | -26.4 ± 0.3 |
| C/C=C/C[SiH3] | 52.0 ± 0.3 | -29.8 ± 0.3 |

# C=C/C=C/NC(C)=O.[SiH4]

| product | barrier (kcal/mol) | reaction energy (kcal/mol) |
|---|---|---|
| CC(=O)NC/C=C\C[SiH3] | 36.1 ± 0.6 | -24.6 ± 0.6 |
| C/C=C/C([SiH3])NC(C)=O | 52.5 ± 2.1 | -24.2 ± 0.6 |
| CC(=O)NC/C=C/C[SiH3] | 55.9 ± 0.6 | -24.1 ± 0.6 |
| CC(=O)N/C=C/C(C)[SiH3] | 59.0 ± 0.7 | -25.8 ± 0.6 |
| C=C/C=C/N([SiH3])C(C)=O.[H][H] | 60.5 ± 0.6 | -3.2 ± 0.6 |
| C=CCC([SiH3])NC(C)=O | 61.8 ± 0.7 | -20.6 ± 0.6 |
| C=CC([SiH3])CNC(C)=O | 65.1 ± 0.6 | -22.5 ± 0.6 |

# C=C/C=C/C.[SiH4]

| product | barrier (kcal/mol) | reaction energy (kcal/mol) |
|---|---|---|
| CC/C=C\C[SiH3] | 32.7 ± 0.4 | -26.5 ± 0.4 |
| C/C=C\C(C)[SiH3] | 32.9 ± 0.4 | -25.6 ± 0.4 |
| C/C=C/C(C)[SiH3] | 51.7 ± 0.5 | -26.4 ± 0.4 |
| CC/C=C/C[SiH3] | 52.6 ± 0.4 | -27.0 ± 0.4 |